Lowest calculated barriers found (electronic energies, gas phase; reactants and products apart; ±0.6 kcal/mol)

Start: N=C=C(C=N)N=N
→ N#C/C(C=N)=N\N: reaction energy -31.6 kcal/mol   barrier 18.3 kcal/mol  ([1,5] hydrogen shift)
→ N=NC1=CNC1=N: reaction energy 9.7 kcal/mol   barrier 25.0 kcal/mol  (ring closure (ring of 4))

Start: B[C@]1(C)O[C@]2(F)[C@@H](C)[C@@H]21
→ B/C(C)=C\C(C)C(=O)F: reaction energy -50.8 kcal/mol   barrier 11.2 kcal/mol

Start: C[C@](N)(F)[C@@]12C[C@@H]1C(=O)CO2
→ CC(=N)[C@@]12C[C@@H]1C(=O)CO2.F: reaction energy 14.2 kcal/mol   barrier 44.9 kcal/mol  (loss of hydrogen fluoride)
→ C=C(N)[C@@]12C[C@@H]1C(=O)CO2.F: reaction energy 18.2 kcal/mol   barrier 49.1 kcal/mol  (loss of hydrogen fluoride)
→ C[C@](N)(F)C1=C[C@@H]1C(=O)CO: reaction energy 31.0 kcal/mol   barrier 81.9 kcal/mol
→ C[C@](N)(F)[C@@]12CC1=C(O)CO2: reaction energy 48.5 kcal/mol   barrier 83.3 kcal/mol  ([1,3] hydrogen shift)
→ C=C(F)[C@@]12C[C@@H]1C(=O)CO2.N: reaction energy 26.0 kcal/mol   barrier 84.7 kcal/mol  (loss of ammonia)
→ C[C@](N)(F)[C@@]12C[C@@H]1C(O)=CO2: reaction energy 13.3 kcal/mol   barrier 86.8 kcal/mol  ([1,3] hydrogen shift)
→ CC(=N)F.O=C1CO[C@@H]2C[C@H]12: reaction energy 20.6 kcal/mol   barrier 98.7 kcal/mol

Start: COC1([O-])C=CC(=O)C(CC(C)=O)=C1
→ COC1C(=O)C=CC([O-])=C1CC(C)=O: reaction energy -5.6 kcal/mol   barrier 10.4 kcal/mol  ([1,2] shift of a group)

Start: CC1(C#[NH+])[BH2-]C1.O=C=C(O)F
→ BC[C@](C)(C#N)C(=O)[C@H](O)F: reaction energy -71.6 kcal/mol   barrier 26.1 kcal/mol

Start: Cl[C@]12NCC[C@H]1O2
→ O=C1CCNC1Cl: reaction energy -24.1 kcal/mol   barrier 34.0 kcal/mol
→ O=C1NCCC1Cl: reaction energy -38.6 kcal/mol   barrier 45.9 kcal/mol
→ O=CC1(Cl)CCN1: reaction energy 0.4 kcal/mol   barrier 52.0 kcal/mol
→ O=C(Cl)C1CCN1: reaction energy -7.5 kcal/mol   barrier 53.0 kcal/mol
→ OC1CCN=C1Cl: reaction energy -16.9 kcal/mol   barrier 58.5 kcal/mol
→ OC1(Cl)C=CCN1: reaction energy -15.7 kcal/mol   barrier 62.2 kcal/mol